Calculated reaction energies (electronic energies, gas phase; reactants and products apart; from a machine-learned potential, ±3 kJ/mol)

Reactions of C/N=C/C(=O)O.O=COO

| product | reaction energy (kJ/mol) |
|---|---|
| C/N=C/C(=O)OC(O)OO | +23 |
| CNC(OOC=O)C(=O)O | -48 |
| C/[N+]([O-])=C/C(=O)O.O=CO | -110 |
| C=N[C@H](C(=O)O)[C@H](O)OO | +4 |
| C=NC(OCOO)C(=O)O | +40 |
| CN=C=C(O)OC(O)OO | +191 |


Reactions of C/N=C/B(O)O.Oc1ccccc1

| product | reaction energy (kJ/mol) |
|---|---|
| C=NC.OB(O)Oc1ccccc1 | -86 |
| C=N[C@H](B(O)O)[C@@]1(O)C=CC=CC1 | +55 |